Computed reactions, easiest found (gas phase, no zero-point energy; reactants and products apart; closed-shell steps only; from a machine-learned potential)

Reactions of C=C(NO)[S+]1[BH-]2CN=C(S)C21
- C=C(NO)[S+]1[BH-]2CNC(=S)C21: ΔE -15 ± 1 kcal/mol, activation energy 29 ± 1 kcal/mol
- C/C(=N/O)[S+]1[BH-]2CN=C(S)C21: ΔE -15 ± 1 kcal/mol, activation energy 55 ± 1 kcal/mol
- C/C(=[NH+]/O)S[B-]1=CC(S)=NC1: ΔE -1 ± 1 kcal/mol, activation energy 70 ± 2 kcal/mol
- C=C(NO)[S+]1C[BH-]1CN=C=S: ΔE -5 ± 1 kcal/mol, activation energy 73 ± 1 kcal/mol

* * *

Reactions of CC(=C=NC(N)SCN)CF
- CC(C#N)CF.N=CSCN: ΔE -15 ± 1 kcal/mol, activation energy 21 ± 1 kcal/mol
- C/C(=C/N=C/N)CF.NC=S: ΔE -16 ± 1 kcal/mol, activation energy 29 ± 1 kcal/mol
- CC(=C=NC=N)CF.NCS: ΔE 16 ± 1 kcal/mol, activation energy 53 ± 1 kcal/mol

* * *

Reactions of C=C1CN([SiH2]C)C=C1N
- C[SiH2][N+]1=CC([NH-])=C(C)C1: ΔE 28 ± 2 kcal/mol, activation energy 57 ± 1 kcal/mol
- C=C1CN([SiH-]C)CC1=[NH2+]: ΔE 45 ± 2 kcal/mol, activation energy 62 ± 2 kcal/mol
- C[SiH2]/N=C/C(N)=C1CC1: ΔE 23 ± 1 kcal/mol, activation energy 65 ± 1 kcal/mol
- C[SiH2]CC1=C(N)C=NC1: ΔE 2 ± 1 kcal/mol, activation energy 70 ± 1 kcal/mol

* * *

Reactions of O=C1CC(CCl)C(=O)N1
- O=C1N=C(O)CC1CCl: ΔE 16 ± 1 kcal/mol, activation energy 54 ± 1 kcal/mol
- O=C1CC(CCl)C(O)=N1: ΔE 17 ± 1 kcal/mol, activation energy 56 ± 1 kcal/mol
- C=C1CC(=O)NC1=O.Cl: ΔE 17 ± 1 kcal/mol, activation energy 62 ± 1 kcal/mol
- O=C1CC(Cl)CC(=O)N1: ΔE -1 ± 1 kcal/mol, activation energy 80 ± 1 kcal/mol
- O=C1NC(O)=CC1CCl: ΔE 24 ± 1 kcal/mol, activation energy 80 ± 1 kcal/mol
- O=C1CC(CCl)=C(O)N1: ΔE 23 ± 1 kcal/mol, activation energy 82 ± 1 kcal/mol
- NC(=O)C(C=C=O)CCl: ΔE 33 ± 1 kcal/mol, activation energy 83 ± 1 kcal/mol
- N=C1CC(CCl)C(=O)O1: ΔE 19 ± 1 kcal/mol, activation energy 86 ± 1 kcal/mol
- NC(=O)CC(=C=O)CCl: ΔE 34 ± 1 kcal/mol, activation energy 88 ± 1 kcal/mol
- O=C1CCC(Cl)C(=O)N1: ΔE 2 ± 1 kcal/mol, activation energy 88 ± 1 kcal/mol
- CC(CCl)C(=O)N=C=O: ΔE 19 ± 1 kcal/mol, activation energy 108 ± 1 kcal/mol
- O=C=NC(=O)CCCCl: ΔE 18 ± 1 kcal/mol, activation energy 110 ± 1 kcal/mol

* * *

Reactions of C=C=C1CC(=S)OC1=O
- C=C1SC(=O)CC1=C=O: ΔE -11 ± 1 kcal/mol, activation energy 57 ± 1 kcal/mol
- C=C=C1C=C(S)OC1=O: ΔE 7 ± 1 kcal/mol, activation energy 61 ± 1 kcal/mol
- C=C=C(C=C=S)C(=O)O: ΔE 15 ± 1 kcal/mol, activation energy 68 ± 1 kcal/mol
- S=C1Cc2ccoc2O1: ΔE 2 ± 1 kcal/mol, activation energy 70 ± 1 kcal/mol

* * *

Reactions of CO[C@@H]1[C@@H](C)[C@H](O)[C@@]1(C)Cl
- C=C1[C@@H](O)[C@H](C)[C@H]1OC.Cl: ΔE 28 ± 1 kcal/mol, activation energy 58 ± 1 kcal/mol
- COC1=C(C)[C@@H](O)[C@@H]1C.Cl: ΔE 20 ± 1 kcal/mol, activation energy 61 ± 1 kcal/mol
- CO[C@@H]1C(C)=C[C@@]1(C)Cl.O: ΔE 17 ± 1 kcal/mol, activation energy 77 ± 1 kcal/mol
- CO[C@@H]([C@H](C)Cl)[C@@H](C)C=O: ΔE -7 ± 1 kcal/mol, activation energy 80 ± 1 kcal/mol
- CC[C@@H](OC)[C@](C)(Cl)C=O: ΔE -4 ± 1 kcal/mol, activation energy 80 ± 1 kcal/mol

* * *

Reactions of C=C1OCN2[C@H](C)C[C@H]2S1
- C=CSC(=C)OC/N=C/C: ΔE 13 ± 1 kcal/mol, activation energy 67 ± 2 kcal/mol
- C=N[C@H]1C[C@@H](C)CC(=O)S1: ΔE -29 ± 1 kcal/mol, activation energy 75 ± 2 kcal/mol
- C=C1OC=NC(CCC)S1: ΔE -16 ± 1 kcal/mol, activation energy 103 ± 2 kcal/mol

* * *

Reactions of CCC1CC(=O)NC1=O
- CCC1CC(O)=NC1=O: ΔE 16 ± 1 kcal/mol, activation energy 54 ± 1 kcal/mol
- CCC1CC(=O)N=C1O: ΔE 17 ± 1 kcal/mol, activation energy 54 ± 1 kcal/mol
- CCC1C=C(O)NC1=O: ΔE 25 ± 1 kcal/mol, activation energy 79 ± 1 kcal/mol
- CCC1=C(O)NC(=O)C1: ΔE 25 ± 1 kcal/mol, activation energy 82 ± 1 kcal/mol
- CCC1CC(=O)OC1=N: ΔE 18 ± 1 kcal/mol, activation energy 85 ± 1 kcal/mol
- CCC(C=C=O)C(N)=O: ΔE 33 ± 1 kcal/mol, activation energy 85 ± 1 kcal/mol
- CCC(=C=O)CC(N)=O: ΔE 34 ± 1 kcal/mol, activation energy 86 ± 1 kcal/mol
- O=C1N[C@@]2(O)CC[C@@H]1C2: ΔE 16 ± 1 kcal/mol, activation energy 91 ± 1 kcal/mol
- CCCCC(=O)N=C=O: ΔE 19 ± 1 kcal/mol, activation energy 108 ± 1 kcal/mol
- CCC(C)C(=O)N=C=O: ΔE 18 ± 1 kcal/mol, activation energy 109 ± 1 kcal/mol

* * *

Reactions of CC(P)ONN.O=C1[C@H]2C=N[C@@H]12
- C[C@H](ONN)PN1C=C[C@@H]1C=O: ΔE -49 ± 1 kcal/mol, activation energy 25 ± 1 kcal/mol
- C[C@H](ONN)PO[C@@H]1[C@H]2C=N[C@H]21: ΔE -29 ± 1 kcal/mol, activation energy 45 ± 1 kcal/mol

* * *

Reactions of C/C=C(/O)C#N.CC(O)P1NO1
- C/C=C(/O)C(=N)N1OP1C(C)O: ΔE -14 ± 1 kcal/mol, activation energy 49 ± 1 kcal/mol

* * *

Reactions of C=C(F)C(C)N.CCC(C)NS
- CC[C@@H](C)N(S)[C@](C)(F)[C@H](C)N: ΔE -22 ± 1 kcal/mol, activation energy 61 ± 1 kcal/mol
- C=C(C[C@@H](CC)NS)[C@@H](C)N.F: ΔE -7 ± 1 kcal/mol, activation energy 94 ± 1 kcal/mol
- C[C@H](N)[C@H](F)C[C@@H](C)[C@@H](C)NS: ΔE -23 ± 1 kcal/mol, activation energy 102 ± 1 kcal/mol

* * *

Reactions of CS/C=C(/C)C(C)=C=O
- CC1=CSC(=O)C1(C)C: ΔE -34 ± 1 kcal/mol, activation energy 29 ± 1 kcal/mol